[1,5] shift of a group, calculated (electronic energies, gas phase)

barrier, reaction energy in kcal/mol
C=C1N=CC(S)(S)CO1 | SCC1=NC=C(S)CO1 | 50.9 ± 2.1 | -8.8 ± 0.6
FC(F)(F)c1cc(S)no1 | [O-]/C(=C\C1=N[SH+]1)C(F)(F)F | 42.0 ± 0.7 | +32.4 ± 0.7
CC1=NC(Br)=CC1C | CC1=CC(C)C(Br)=N1 | 49.1 ± 0.6 | -1.9 ± 0.6
C=NC(C)=C=C(C)S | CC#C/C(C)=N\CS | 34.1 ± 0.6 | -4.7 ± 0.6
C/N=C1\N=NC2(C)CN12 | CC1=NN=C2N(C)N2C1 | 47.1 ± 0.7 | +38.1 ± 0.6
CC1=NC(N)=CC1(F)P | CC1(P)N=C(N)C=C1F | 21.1 ± 0.6 | -6.8 ± 0.6